Easiest reactions found, calculated (electronic energies, gas phase; relative to the pair in contact; products in contact)

reaction, reaction energy, barrier (kJ/mol)
CC(Br)CO.O=[N+]=O >> CCC=[OH+].O=[N+]([O-])Br  -50 ± 2  93 ± 2
CC(Br)CO.O=[N+]=O >> CC[CH+]Br.O=[N+]([O-])O  +85 ± 2  154 ± 2
CC(Br)CO.O=[N+]=O >> CC(Br)CO[N+](=O)O  +43 ± 2  187 ± 3
CC(Br)CO.O=[N+]=O >> CC(Br)C[OH+][O-].N#[O+]  +168 ± 2  192 ± 3
BrCCC1CCC1.[CH2-]C#N >> C=CC1CCC1.CC#N.[Br-]  -172 ± 3  60 ± 3
BrCCC1CCC1.[CH2-]C#N >> Br[CH-]CC1CCC1.CC#N  +59 ± 3  83 ± 3
BrCCC1CCC1.[CH2-]C#N >> [CH2-]CC(CCBr)CCC#N  +54 ± 3  225 ± 3
BrCCC1CCC1.[CH2-]C#N >> [CH2-]C(CCBr)CCCC#N  +28 ± 3  295 ± 9
C#CCCBr.[Cl-] >> C#CCCCl.[Br-]  -27 ± 2  62 ± 2
C#CCCBr.[Cl-] >> C#CC=C.Cl.[Br-]  -6 ± 2  95 ± 2
C#CCCBr.[Cl-] >> Cl/C=[C-]/CCBr  +184 ± 2  188 ± 2
C#CCCBr.[Cl-] >> ClCCBr.[C-]#C  +230 ± 2  280 ± 2
BrCCc1ccccc1.[Cl-] >> ClCCc1ccccc1.[Br-]  -25 ± 3  60 ± 3
BrCCc1ccccc1.[Cl-] >> C=Cc1ccccc1.Cl.[Br-]  -2 ± 3  140 ± 3
BrCCc1ccccc1.[Cl-] >> C=C.Clc1ccccc1.[Br-]  +135 ± 3  320 ± 3
BrCCc1ccccc1.[Cl-] >> ClCc1ccccc1.[CH2-]Br  +304 ± 3  431 ± 9
CC(Br)C(C)(C)C.[OH-] >> C=CC(C)(C)C.O.[Br-]  -182 ± 3  17 ± 2
CC(Br)C(C)(C)C.[OH-] >> C[C-](Br)C(C)(C)C.O  +21 ± 2  25 ± 2
NC(=O)CCBr.[C-]#N >> C#N.N=C([O-])CCBr  +48 ± 2  55 ± 2
NC(=O)CCBr.[C-]#N >> N#CCCC(N)=O.[Br-]  -130 ± 3  234 ± 2
NC(=O)CCBr.[C-]#N >> N#CCC(N)([O-])CBr  +85 ± 2  301 ± 2
NC(=O)CCBr.[C-]#N >> C=C(N)[O-].N#CCBr  +138 ± 2  409 ± 9
CC#CCCBr.C[S-] >> CC#CCCSC.[Br-]  -143 ± 3  32 ± 2
CC#CCCBr.C[S-] >> CS/C(C)=[C-]\CCBr  +62 ± 2  81 ± 2
CC#CCCBr.C[S-] >> C/[C-]=C(/CCBr)SC  +69 ± 2  82 ± 2
CC(Br)Br.C[O-] >> CO.C[C-](Br)Br  -18 ± 2  3 ± 2
CC(Br)Br.C[O-] >> COC(C)Br.[Br-]  -249 ± 2  37 ± 2
CC(Br)Br.C[O-] >> C=CBr.CO.[Br-]  -182 ± 2  57 ± 2